Computed reactions, easiest found (gas phase, electronic energies; reactants and products apart; closed-shell steps only; from a machine-learned potential)

{
  "reactant": "C/C(Cl)=C\\C(=O)O",
  "reactions_kcal_mol": [
    {
      "product": "C=C(Cl)C=C=O.O",
      "barrier": 63.5,
      "reaction_energy": 37.9,
      "error": 0.5,
      "type": "loss of water"
    }
  ]
}
{
  "reactant": "C[BH-](C)/[O+]=C\\CCl",
  "reactions_kcal_mol": [
    {
      "product": "CB(C)OCCCl",
      "barrier": 11.6,
      "reaction_energy": -50.9,
      "error": 0.5,
      "type": "[1,3] hydrogen shift"
    }
  ]
}
{
  "reactant": "CC1(F)BO1.CCC(C)(C)N",
  "reactions_kcal_mol": [
    {
      "product": "CC(C)([NH3+])CCC(C)(F)B[O-]",
      "barrier": 51.5,
      "reaction_energy": 0.7,
      "error": 0.8
    }
  ]
}
{
  "reactant": "CC1=NCCC1(Br)OCBr",
  "reactions_kcal_mol": [
    {
      "product": "Br.CC1=NCC=C1OCBr",
      "barrier": 35.2,
      "reaction_energy": 19.5,
      "error": 0.7,
      "type": "loss of hydrogen bromide"
    },
    {
      "product": "Br.CC1=C(OCBr)CC=N1",
      "barrier": 39.9,
      "reaction_energy": 23.2,
      "error": 0.7,
      "type": "loss of hydrogen bromide"
    },
    {
      "product": "CC1=C(Br)CCN1.O=CBr",
      "barrier": 54.7,
      "reaction_energy": 12.6,
      "error": 0.7
    },
    {
      "product": "CC1=NCC=C1Br.OCBr",
      "barrier": 66.8,
      "reaction_energy": 14.6,
      "error": 0.7
    },
    {
      "product": "CC1=C(Br)CC=N1.OCBr",
      "barrier": 72.8,
      "reaction_energy": 17.4,
      "error": 0.7
    },
    {
      "product": "C=C1NCCC1(Br)OCBr",
      "barrier": 78.3,
      "reaction_energy": 12.2,
      "error": 0.7,
      "type": "[1,3] hydrogen shift"
    },
    {
      "product": "CC1(Br)NCC=C1OCBr",
      "barrier": 88.8,
      "reaction_energy": 4.3,
      "error": 0.8
    }
  ]
}
{
  "reactant": "C=C1N(P)CC1(C)C",
  "reactions_kcal_mol": [
    {
      "product": "C=CC(C)(C)/C=N/P",
      "barrier": 98.9,
      "reaction_energy": -2.4,
      "error": 0.8
    },
    {
      "product": "C#CC(C)(C)CNP",
      "barrier": 99.7,
      "reaction_energy": 12.2,
      "error": 0.6
    }
  ]
}
{
  "reactant": "CCC(N)SCCF",
  "reactions_kcal_mol": [
    {
      "product": "CCC=N.FCCS",
      "barrier": 42.8,
      "reaction_energy": 18.3,
      "error": 0.6
    },
    {
      "product": "C=CSC(N)CC.F",
      "barrier": 63.5,
      "reaction_energy": 11.2,
      "error": 0.6,
      "type": "loss of hydrogen fluoride"
    },
    {
      "product": "CCC([S-])[NH2+]CCF",
      "barrier": 69.1,
      "reaction_energy": 23.6,
      "error": 0.6,
      "type": "[1,3] shift of a group"
    },
    {
      "product": "C/C=C\\SCCF.N",
      "barrier": 75.8,
      "reaction_energy": 14.5,
      "error": 0.6,
      "type": "loss of ammonia"
    },
    {
      "product": "C[C@@H]1CCS[C@@H]1N.F",
      "barrier": 88.7,
      "reaction_energy": -8.4,
      "error": 0.6,
      "type": "loss of hydrogen fluoride"
    }
  ]
}
{
  "reactant": "C/C=C/N(C)C1[C@@H](C)[C@@H]1C",
  "reactions_kcal_mol": [
    {
      "product": "C=CC(C)CN(C)/C=C/C",
      "barrier": 65.4,
      "reaction_energy": -2.6,
      "error": 0.7
    }
  ]
}
{
  "reactant": "CCOC1(C)OC(=N)ON1C",
  "reactions_kcal_mol": [
    {
      "product": "CCO/C(C)=[N+](\\C)[O-].N=C=O",
      "barrier": 21.3,
      "reaction_energy": 16.3,
      "error": 0.8,
      "type": "retro-[3+2] cycloaddition"
    },
    {
      "product": "C=NC(C)(OCC)OC(N)=O",
      "barrier": 48.0,
      "reaction_energy": -40.0,
      "error": 0.8
    },
    {
      "product": "C=NC(C)(OCC)OC(=N)O",
      "barrier": 61.8,
      "reaction_energy": -24.4,
      "error": 0.8
    },
    {
      "product": "C=C.CN1OC(=N)OC1(C)O",
      "barrier": 66.2,
      "reaction_energy": 18.7,
      "error": 0.8,
      "type": "loss of ethylene"
    },
    {
      "product": "C=C(OCC)OC(=N)ONC",
      "barrier": 73.0,
      "reaction_energy": 23.9,
      "error": 0.8
    }
  ]
}
{
  "reactant": "C=C(Br)C(N)=O",
  "reactions_kcal_mol": [
    {
      "product": "C=C(Br)C(=N)O",
      "barrier": 46.6,
      "reaction_energy": 11.8,
      "error": 0.4,
      "type": "[1,3] hydrogen shift"
    },
    {
      "product": "NCC(Br)=C=O",
      "barrier": 67.0,
      "reaction_energy": 27.8,
      "error": 0.4,
      "type": "[1,3] shift of a group"
    },
    {
      "product": "Br.C=C1OC1=N",
      "barrier": 67.7,
      "reaction_energy": 65.4,
      "error": 0.5,
      "type": "loss of hydrogen bromide"
    },
    {
      "product": "CC1(Br)NC1=O",
      "barrier": 74.2,
      "reaction_energy": 32.0,
      "error": 0.5
    },
    {
      "product": "C=CBr.N=C=O",
      "barrier": 81.7,
      "reaction_energy": 18.1,
      "error": 0.4,
      "type": "loss of isocyanic acid"
    }
  ]
}
{
  "reactant": "C1=COPC1.CNC(O)=C=O",
  "reactions_kcal_mol": [
    {
      "product": "CNC(O)(C=O)P1CC=CO1",
      "barrier": 14.6,
      "reaction_energy": -42.7,
      "error": 0.8,
      "type": "addition"
    },
    {
      "product": "CNC(=O)C(=O)C1CCPO1",
      "barrier": 17.5,
      "reaction_energy": -69.0,
      "error": 0.8,
      "type": "addition"
    },
    {
      "product": "C/N=C(/O)C(=O)C1COPC1",
      "barrier": 19.0,
      "reaction_energy": -50.9,
      "error": 0.8,
      "type": "addition"
    },
    {
      "product": "C/N=C(/O)C(=O)C1CCPO1",
      "barrier": 21.7,
      "reaction_energy": -50.6,
      "error": 0.8,
      "type": "addition"
    }
  ]
}
{
  "reactant": "C=C(O)C#CNOC",
  "reactions_kcal_mol": [
    {
      "product": "C=C(O)C=C=N.C=O",
      "barrier": 24.6,
      "reaction_energy": -40.8,
      "error": 0.6,
      "type": "loss of formaldehyde"
    },
    {
      "product": "CON=C=C=C(C)O",
      "barrier": 53.5,
      "reaction_energy": -10.4,
      "error": 0.6,
      "type": "[1,5] hydrogen shift"
    },
    {
      "product": "C#CNOC.C=C=O",
      "barrier": 62.4,
      "reaction_energy": 19.1,
      "error": 0.6,
      "type": "loss of ketene"
    },
    {
      "product": "CO/N=C/C1=C(O)C1",
      "barrier": 64.6,
      "reaction_energy": 2.6,
      "error": 0.6
    }
  ]
}
{
  "reactant": "C=N/C(C)=C(\\C)OC",
  "reactions_kcal_mol": [
    {
      "product": "C=NC(C)(C)C(C)=O",
      "barrier": 55.6,
      "reaction_energy": -24.2,
      "error": 2.1,
      "type": "[1,3] shift of a group"
    },
    {
      "product": "COC1CCN=C1C",
      "barrier": 74.3,
      "reaction_energy": -22.8,
      "error": 0.6
    }
  ]
}